Calculated reaction energies (gas phase, electronic energies; relative to separate molecules; ±0.8 kcal/mol)

product, reaction energy (kcal/mol)

**CC(=O)C=O.c1ccncc1**
CC(=O)[C@H]1O[C@H]2C=C[C@@H]1N=C2	+13
C[C@]1(C=O)O[C@@H]2C=C[C@H]1N=C2	+17
CC(=O)C(=O)C1C=CCC=N1	+4
C=C(C=O)OC1C=CC=NC1	+26
C=C(C=O)OC1C=NC=CC1	+27
**C[Si](C)(C)C=O.c1ccncc1**
C[Si](C)(C)C(=O)C1C=CCN=C1	+3
C[Si](C)(C)C(=O)C1C=CCC=N1	+1
CC1C=CC=CN1[Si](C)(C)C=O	-5
C[Si](C)(C=O)CC1C=CCN=C1	+13